Calculated start, saddle point and product (gas phase, electronic energies; ±0.6 kcal/mol)

CC[C@H](C)[C@H](C)NOC → CCC(C)C(C)=N.CO (loss of methanol)

Start (Å)
C -0.92 2.43 0.42
C -0.70 1.09 -0.28
C 0.70 0.52 -0.04
C 1.76 1.35 -0.77
C 0.85 -0.96 -0.42
C 0.23 -1.31 -1.77
N 0.42 -1.84 0.67
O -1.02 -1.89 0.71
C -1.44 -1.56 2.02
H -1.94 2.78 0.26
H -0.25 3.20 0.05
H -0.77 2.33 1.49
H -0.86 1.21 -1.35
H -1.44 0.38 0.06
H 0.91 0.58 1.04
H 1.72 2.40 -0.47
H 2.76 0.98 -0.55
H 1.62 1.31 -1.85
H 1.92 -1.17 -0.47
H 0.60 -0.65 -2.55
H 0.48 -2.34 -2.04
H -0.85 -1.24 -1.73
H 0.66 -2.79 0.41
H -2.52 -1.62 2.01
H -1.03 -2.25 2.75
H -1.13 -0.54 2.28

Saddle point (Å), 66.2 kcal/mol above the start
C -0.89 2.44 0.42
C -0.68 1.11 -0.29
C 0.74 0.56 -0.11
C 1.78 1.38 -0.88
C 0.75 -0.90 -0.51
C 0.38 -1.30 -1.90
N 0.50 -1.78 0.54
O -1.33 -2.05 0.83
C -1.55 -1.59 2.13
H -1.92 2.79 0.31
H -0.24 3.22 0.03
H -0.69 2.34 1.49
H -0.89 1.23 -1.36
H -1.39 0.37 0.09
H 0.98 0.59 0.95
H 1.79 2.41 -0.52
H 2.78 0.97 -0.75
H 1.56 1.40 -1.94
H 1.64 -1.46 0.45
H 0.74 -0.58 -2.64
H 0.78 -2.28 -2.15
H -0.71 -1.35 -1.97
H 0.51 -2.73 0.20
H -2.62 -1.70 2.35
H -0.99 -2.16 2.88
H -1.29 -0.53 2.25

Product (Å), -33.7 kcal/mol from the start
C -0.46 3.47 0.52
C -0.67 2.04 0.06
C 0.62 1.21 0.08
C 1.61 1.67 -0.99
C 0.33 -0.27 -0.07
C -0.44 -0.72 -1.28
N 0.71 -1.15 0.77
O 0.04 -3.86 0.08
C -0.94 -4.31 0.98
H -1.41 4.01 0.53
H 0.22 4.01 -0.13
H -0.05 3.50 1.53
H -1.08 2.03 -0.95
H -1.41 1.56 0.70
H 1.09 1.33 1.06
H 1.91 2.70 -0.81
H 2.51 1.05 -0.98
H 1.17 1.62 -1.98
H 1.22 -0.72 1.54
H 0.06 -0.39 -2.19
H -0.52 -1.80 -1.29
H -1.44 -0.28 -1.28
H 0.36 -3.00 0.39
H -1.39 -5.20 0.56
H -0.52 -4.55 1.95
H -1.73 -3.56 1.12

Changing bonds at start, saddle and product (Å; atoms numbered as listed): C5–H19 1.10, 1.42, 1.90; N7–O8 1.44, 1.87, 2.87; N7–H23 1.02, 1.01, 1.91; N7–H19 2.01, 1.18, 1.02; O8–H23 1.93, 2.06, 0.97